Computed reactions, easiest found (gas phase, no zero-point energy; relative to separate molecules; machine-learned potential, ±1 kcal/mol)

Reactant: N#C/C=C\OC(F)(F)F.c1cc[nH]c1
Product: FC(F)(F)O[C@@H]1C=C=N[C@@H]2NC=C[C@@H]21
Reaction energy: +34.2 kcal/mol
Barrier: 44.8 kcal/mol